Lowest calculated barriers found (gas phase, no zero-point energy; reactants and products apart; closed-shell steps only)

From CC1CC(=S)P1.CSC(C)=C=N
1. CS[C@@H](C)C(=N)P1C(=S)C[C@H]1C; activation energy 1.62 ± 0.04 eV, ΔE -1.60 ± 0.04 eV  (addition)

* * *

From CC(N)(CO)C(=N)C1CC1
1. C/C(N)=C(\N)C1CC1.C=O; activation energy 1.82 ± 0.03 eV, ΔE +1.16 ± 0.03 eV  (loss of formaldehyde)
2. CC(N)CO.N#CC1CC1; activation energy 4.45 ± 0.03 eV, ΔE +0.41 ± 0.03 eV
3. CC(=N)CO.N=CC1CC1; activation energy 4.63 ± 0.03 eV, ΔE +0.88 ± 0.03 eV

* * *

From CC(=O)O/C(C)=N/O
1. CC(=O)N(O)C(C)=O; activation energy 1.32 ± 0.02 eV, ΔE -0.48 ± 0.02 eV  ([1,3] shift of a group)
2. C=C=O.CC(=O)NO; activation energy 1.97 ± 0.02 eV, ΔE +1.08 ± 0.02 eV  (loss of ketene)
3. CC(=O)O/C(C)=[NH+]/[O-]; activation energy 2.50 ± 0.02 eV, ΔE +0.57 ± 0.02 eV  ([1,2] hydrogen shift)
4. C=C=NO.CC(=O)O; activation energy 2.78 ± 0.02 eV, ΔE +1.40 ± 0.02 eV  (loss of acetic acid)
5. C/C(O)=N\O.C=C=O; activation energy 2.92 ± 0.02 eV, ΔE +1.31 ± 0.02 eV  (loss of ketene)
6. C=C(O)O/C(C)=N/O; activation energy 3.27 ± 0.02 eV, ΔE +1.03 ± 0.02 eV  ([1,3] hydrogen shift)

* * *

From CC(=O)[C@@H](Cl)C[C@H](C)O
1. C[C@H]1C[C@H](Cl)[C@@](C)(O)O1; activation energy 1.53 ± 0.03 eV, ΔE -0.26 ± 0.03 eV
2. CC(=O)/C=C/C(C)O.Cl; activation energy 2.62 ± 0.03 eV, ΔE +0.73 ± 0.03 eV  (loss of hydrogen chloride)
3. C/C(O)=C(\Cl)CC(C)O; activation energy 3.02 ± 0.03 eV, ΔE +0.32 ± 0.03 eV  ([1,3] hydrogen shift)
4. C/C=C/C(Cl)C(C)=O.O; activation energy 3.02 ± 0.03 eV, ΔE +0.66 ± 0.03 eV  (loss of water)
5. C=CCC(Cl)C(C)=O.O; activation energy 3.15 ± 0.03 eV, ΔE +0.72 ± 0.03 eV  (loss of water)
6. C.C[C@H]1C[C@H](Cl)C(=O)O1; activation energy 3.32 ± 0.03 eV, ΔE -0.15 ± 0.03 eV  (loss of methane)
7. CC(=O)C(C)Cl.CC=O; activation energy 4.04 ± 0.03 eV, ΔE +0.64 ± 0.03 eV  (loss of acetaldehyde)
8. C=C=O.CC(O)CCCl; activation energy 4.06 ± 0.03 eV, ΔE +1.21 ± 0.03 eV  (loss of ketene)
9. C.CC(=O)C(Cl)CC=O; activation energy 4.35 ± 0.03 eV, ΔE +0.53 ± 0.03 eV  (loss of methane)

* * *

From C[C@@H](O)N(C)[C@@H]1NO1
1. CC(O)N(C)C(N)=O; activation energy 1.86 ± 0.09 eV, ΔE -3.47 ± 0.02 eV

* * *

From C=CC(C)=C=C(C)N
1. C=C/C(C)=C\C(C)=N; activation energy 2.29 ± 0.02 eV, ΔE -0.72 ± 0.02 eV  ([1,3] hydrogen shift)
2. CC(=N)C1=C(C)C1C; activation energy 2.32 ± 0.03 eV, ΔE +0.51 ± 0.02 eV
3. C=C/C(C)=C\C(=C)N; activation energy 2.62 ± 0.02 eV, ΔE -0.57 ± 0.02 eV  ([1,3] hydrogen shift)
4. C=C/C(C)=[C-]/C(=C)[NH3+]; activation energy 3.29 ± 0.03 eV, ΔE +2.56 ± 0.02 eV  ([1,3] hydrogen shift)
5. CC/C=C(/C)C#CN; activation energy 3.43 ± 0.02 eV, ΔE +0.18 ± 0.02 eV  ([1,5] shift of a group)

* * *

From C#C[C@@H]1C[C@](C)(O)CO1
1. C=C=CCC(C)(O)C=O; activation energy 2.49 ± 0.02 eV, ΔE -0.25 ± 0.02 eV
2. C.C#CC1CC(=O)CO1; activation energy 3.88 ± 0.02 eV, ΔE +0.45 ± 0.02 eV  (loss of methane)

* * *

From NPSC1CN1.OC1(P)CC1
1. NPSCCNPC1(O)CC1; activation energy 2.54 ± 0.03 eV, ΔE -1.80 ± 0.03 eV

* * *

From NC=C=C(C=S)CN
1. N/C=C1/SC=C1CN; activation energy 1.15 ± 0.03 eV, ΔE -0.43 ± 0.03 eV  (ring closure (ring of 4))
2. NCc1csc(N)c1; activation energy 1.35 ± 0.02 eV, ΔE -1.92 ± 0.03 eV
3. NC#C/C(=C/[S-])C[NH3+]; activation energy 1.74 ± 0.03 eV, ΔE +0.58 ± 0.02 eV  ([1,5] hydrogen shift)
4. C=N.NC=C=C=CS; activation energy 1.89 ± 0.02 eV, ΔE +1.45 ± 0.02 eV
5. N=C/C=C(\C=S)CN; activation energy 2.27 ± 0.02 eV, ΔE -0.64 ± 0.02 eV  ([1,3] hydrogen shift)
6. C=N.NCC#CC=S; activation energy 2.47 ± 0.02 eV, ΔE +1.30 ± 0.02 eV

* * *

From CS(=O)C/C(Cc1ccccc1)=N/O
1. C=C(Cc1ccccc1)NO.C=S=O; activation energy 1.99 ± 0.04 eV, ΔE +1.35 ± 0.04 eV
2. C[S+](O)/C=C(\Cc1ccccc1)[N-]O; activation energy 2.12 ± 0.04 eV, ΔE +0.85 ± 0.04 eV  ([1,3] hydrogen shift)
3. CS(=O)CC1(N=O)CC12C=CC=CC2; activation energy 2.80 ± 0.04 eV, ΔE +2.44 ± 0.04 eV

* * *

From CS/C(C)=C/CCCO
1. CS[C@@H](C)[C@@H]1CCCO1; activation energy 2.48 ± 0.03 eV, ΔE -0.43 ± 0.03 eV
2. CSC1(C)CCCCO1; activation energy 2.73 ± 0.03 eV, ΔE -0.63 ± 0.03 eV
3. C=C=CCCCO.CS; activation energy 3.77 ± 0.03 eV, ΔE +1.55 ± 0.03 eV  (loss of methanethiol)
4. CS[C@@]1(C)CCC[C@H]1O; activation energy 3.80 ± 0.09 eV, ΔE -0.88 ± 0.03 eV
5. C=O.CC/C=C(\C)SC; activation energy 4.03 ± 0.03 eV, ΔE +0.79 ± 0.03 eV  (loss of formaldehyde)

* * *

From CC(C)(O)S.OPC1CC1
1. CC(CSC(C)(C)O)PO; activation energy 2.74 ± 0.03 eV, ΔE -1.26 ± 0.03 eV